Loss of isocyanic acid: 6 computed examples (electronic energies, gas phase; products apart; closed-shell steps only; from a machine-learned potential, ±0.6 kcal/mol)

(barrier, reaction energy; kcal/mol)
CCCC(O)OC#N>>CC/C=C\O.N=C=O  30  -2
C[C@H](S)[C@]1(OC#N)CCNC1>>C/C(S)=C1/CCNC1.N=C=O  31  -9
C[C@H](S)[C@]1(OC#N)CCNC1>>CC(S)C1=CNCC1.N=C=O  31  -11
CC(=O)P(C)C(N)=O>>C/P=C(/C)O.N=C=O  46  +26
CC(Cl)C#CC(N)=O>>C#CC(C)Cl.N=C=O  74  +16
CC(=O)OCCC(N)=O>>CCOC(C)=O.N=C=O  86  +15